Isomers by computed energy, kJ/mol (gas phase, electronic energies; best shapes found)

C/N=C(\CO)CC(=O)Cl < C=C(CO)/N=C(\Cl)OC < COC1(Cl)CC(CO)=N1 < COC1(Cl)C/C(=C\O)N1
0, 63 ± 3, 94 ± 3, 110 ± 3

[O-]/C=C1/C=CN=CC1 < [O-]Cc1ccncc1 < OC=C1C=C[N-]C=C1 < OCC1=C=C[N-]C=C1 < [CH2-]Oc1ccncc1
0, 10 ± 2, 31 ± 2, 68 ± 2, 149 ± 3

O=C1C=C(Br)CC1Br < O=C1CC=C(Br)C1Br < OC1=C(Br)CC(Br)=C1 < OC1=CC(Br)=CC1Br < O=C1[C@H]2[C@@H](Br)[C@H]2[C@@H]1Br < C=C(Br)/C=C1/OC1Br < OC1=C=C(Br)CC1Br
0, 18 ± 2, 42 ± 2, 54 ± 2, 139 ± 2, 222 ± 2, 243 ± 2

N#CCC[O-] < N#C[CH-]CO < N#CC[CH-]O
0, 4 ± 2, 144 ± 2

CN[Si]1(C)CO1 < CO[Si]1(C)CN1 < CO[SiH](C)C=N < [CH]N[SiH](C)OC < [CH2-]/[NH+]=[Si](/C)OC < C=[Si](CN)OC
0, 15 ± 2, 25 ± 2, 114 ± 2, 124 ± 2, 133 ± 2

CO[C@](C)(O)[C@@](C)(O)Br < COC(C)(Br)C(C)(O)O < CO[C@](C)(O)[C@@H](O)CBr
0, 13 ± 3, 41 ± 3

CCCC(=O)/C=C(/O)CC < CO[C@H]1C=C(O)C[C@H](C)C1 < C=C(O)/C=C(/CCC)OC < CCC[C@H](OC)[C@@H]1CC1=O
0, 31 ± 2, 96 ± 2, 180 ± 2

C=C(/C=N/C(=O)C#N)CO < C=CCO/C=N/C(=O)C#N < C=C1COC1NC(=O)C#N < C=C1COC1/N=C(/O)C#N < N#CC1=N[C@H]2OC[C@@H]2CO1 < N#C[C@H]1N[C@@H]2OC=C2CO1
0, 2 ± 3, 23 ± 3, 81 ± 3, 107 ± 3, 128 ± 3

CC#CC[O-] < [CH2-]C#CCO < C[C-]=C=CO < CC1=[C-]CO1
0, 1 ± 1, 44 ± 1, 76 ± 1

CC1(ON)C(=O)CNC1=O < COC1=C(ON)C(=O)NC1 < COC1=C(ON)C(O)=NC1 < CO/C(=C\ON)CN=C=O < COC1C=[NH+]C([O-])=C1ON < COC1=C2ONC2(O)NC1
0, 83 ± 3, 138 ± 3, 154 ± 3, 283 ± 3, 287 ± 3